Partners for ClC/C=C/CCl: lowest computed barriers found (electronic energies, gas phase; relative to separate molecules; ±0.6 kcal/mol)

barrier and reaction energy in kcal/mol
1-methoxybutadiene → CO[C@@H]1C=CC[C@@H](CCl)[C@@H]1CCl   28.6   -43.2
ethanol → CCOC(CCl)CCCl   51.3   -18.3
hydrogen sulfide → SC(CCl)CCCl   49.3   -20.9
N,N-dimethylvinylamine → C=C[C@@H](CCl)[C@@H](CCl)N(C)C   54.9   -18.5
phosphaethene → CPC(/C=C\Cl)CCl   16.1   -30.4
nitrone → C=CC(CCl)ON(C)CCl   24.0   -13.2
ozone → ClC[C@@H]1OOO[C@H]1CCl   5.6   -56.9